Isomers by computed energy, kJ/mol (gas phase, electronic energies; best shapes found; ±2 kJ/mol)

C/C=C(\C=N)[SiH2]C < C=CC1([SiH2]C)CN1 < C=C[C-]([NH+]=C)[SiH2]C
0, 93, 135